Partners for ClCCc1ccccc1: lowest calculated barriers found (gas phase, no zero-point energy; reactants and products apart; closed-shell steps only; ±0.9 kcal/mol)

barrier and reaction energy in kcal/mol
dimethylborane → CB(C)[C@@H]1C=C[C@@H](CCCl)C=C1   42   4
isoprene → CC1=CC[C@H]2C=CC=C[C@@]2(CCCl)C1   39   -6
hydrogen fluoride → Cl.FCCc1ccccc1   57   6
nitrone → CN1C[C@H]2C(CCCl)=CC=C[C@H]2O1   29   3
performic acid → ClCCC1=CC=C[C@H]2O[C@@H]12.O=CO   26   -19